Loss of hydrogen, calculated (gas phase, electronic energies; closed-shell steps only; from a machine-learned potential, ±0.5 kcal/mol)

barrier in kcal/mol
C/N=N\C=C\P → C=NN=C=CP.[H][H]: 68.1
CN([SiH3])CCF → CN1[SiH2]C1CF.[H][H]: 90.5
O/C=C1/CCNC1 → O=C=C1CCNC1.[H][H]: 91.6
C[C@H](N)/C(=C\N)[C@H](N)O → C/C(N)=C(\C=N)C(N)O.[H][H]: 73.1
CN([SiH3])CCF → FCCN1C[SiH2]1.[H][H]: 89.9
C[C@H]1CC[C@@H](F)CN1 → CC1=NCC(F)CC1.[H][H]: 109.1